Calculated reactions, lowest barriers found (gas phase, no zero-point energy; products apart)

Start: C=CO[C@@H](/C=C/CC#N)[C@H]1CO1
→ N#CC[C@@H](/C=C/[C@H]1CO1)CC=O: Ea = 1.37 ± 0.04 eV   energy change -0.86 ± 0.04 eV
→ C=COC(/C=C/CC#N)CC=O: Ea = 2.55 ± 0.09 eV   energy change -1.03 ± 0.04 eV
→ N#CC[C@@H]1C=C([C@H]2CO2)OCC1: Ea = 2.80 ± 0.04 eV   energy change -1.16 ± 0.04 eV
→ C=CO[C@@H](/C=C/[C@@H]1C=N1)[C@H]1CO1: Ea = 3.37 ± 0.10 eV   energy change 1.85 ± 0.04 eV
→ C=C.N#CC/C=C/C(=O)C1CO1: Ea = 4.01 ± 0.04 eV   energy change 0.19 ± 0.04 eV

* * *

Start: C=COC(/C=C/[SiH3])B(O)O
→ O=CCC([SiH3])/C=C\B(O)O: Ea = 1.36 ± 0.03 eV   energy change -0.89 ± 0.03 eV
→ O=CCC([SiH3])/C=C/B(O)O: Ea = 1.41 ± 0.03 eV   energy change -0.65 ± 0.03 eV
→ C[C@@H]1OB(O)[C@H](/C=C/[SiH3])O1: Ea = 2.08 ± 0.03 eV   energy change -0.50 ± 0.03 eV
→ OB(O)C1=CC([SiH3])CCO1: Ea = 2.68 ± 0.03 eV   energy change -1.11 ± 0.03 eV
→ C=CO/C=C/C=[SiH2].OBO: Ea = 3.21 ± 0.03 eV   energy change 2.08 ± 0.03 eV

* * *

Start: C=COC(Br)/C=C/C(C)(C)C
→ CC(C)(C)C(/C=C/Br)CC=O: Ea = 1.75 ± 0.03 eV   energy change -0.60 ± 0.03 eV
→ C=C=O.CC(C)(C)C/C=C/Br: Ea = 2.19 ± 0.03 eV   energy change 0.27 ± 0.03 eV

* * *

Start: C=COC(C=C)/C=C/C(C)C
→ CC(C)/C=C/C=C/CCC=O: Ea = 1.16 ± 0.02 eV   energy change -0.96 ± 0.02 eV
→ C=C/C=C/C(CC=O)C(C)C: Ea = 1.19 ± 0.02 eV   energy change -0.88 ± 0.02 eV
→ C=C=C/C=C/C(C)C.CC=O: Ea = 2.28 ± 0.02 eV   energy change 0.54 ± 0.02 eV

* * *

Start: C=COC(/C=C/S(C)(=O)=O)[N+](=O)[O-]
→ C=CO/C=C\C(ON=O)S(C)(=O)=O: Ea = 1.67 ± 0.04 eV   energy change 0.04 ± 0.04 eV
→ C=COC(/C=C/S(C)(=O)=O)=[N+](\[O-])O: Ea = 2.90 ± 0.04 eV   energy change 0.43 ± 0.04 eV

* * *

Start: C=COC(/C=C/C#N)CO
→ N#CC(/C=C/CO)CC=O: Ea = 1.44 ± 0.03 eV   energy change -0.51 ± 0.03 eV
→ C=CO/C=C/CC#N.C=O: Ea = 2.08 ± 0.03 eV   energy change 0.90 ± 0.03 eV
→ C[C@@H]1OC[C@H](/C=C/C#N)O1: Ea = 2.29 ± 0.03 eV   energy change -0.76 ± 0.03 eV
→ C=CO[C@@H]1CO[C@H]1CC#N: Ea = 2.88 ± 0.03 eV   energy change 0.35 ± 0.03 eV
→ C=CO[C@@H]1CO[C@H](C#N)C1: Ea = 3.42 ± 0.03 eV   energy change -0.30 ± 0.03 eV
→ C=COC/C=C/C#N.C=O: Ea = 4.41 ± 0.03 eV   energy change 0.90 ± 0.03 eV